Computed reactions, easiest found (gas phase, electronic energies; reactants and products apart; closed-shell steps only; from a machine-learned potential)

C1=NC2=C1ON2.CC(N)(O)P

| product | reaction energy (kcal/mol) | barrier (kcal/mol) |
|---|---|---|
| C[C@@](N)(O)P[C@@]12CN=C1NO2 | -58.2 ± 0.8 | 33.7 ± 0.8 |

* * *

C=C([SiH3])CC[SiH3]

| product | reaction energy (kcal/mol) | barrier (kcal/mol) |
|---|---|---|
| CC1([SiH3])CC[SiH2]1 | -7.0 ± 0.4 | 61.1 ± 0.4 |
| C=C(C)[SiH3].C=[SiH2] | 40.6 ± 0.4 | 61.5 ± 0.4 |
| [SiH3]CCC1C[SiH2]1 | 9.1 ± 0.4 | 71.8 ± 2.0 |
| C[C@@]1([SiH3])C[C@@H]1[SiH3] | 4.5 ± 0.4 | 75.5 ± 2.1 |
| C=C(CC)[SiH2][SiH3] | -2.8 ± 0.4 | 88.5 ± 0.4 |
| [SiH3]C1CC[SiH2]C1 | -22.2 ± 0.4 | 89.5 ± 0.4 |